Loss of acetone: 4 computed examples (gas phase, electronic energies; closed-shell steps only)

(barrier; kcal/mol)
- CC(C)OC(F)=S → CC(C)=O.FC=S: 76 ± 1
- CCC(C#CF)C(C)(C)O → CC(C)=O.CCCC#CF: 87 ± 1
- C=NOC(C)(C)C(=O)COC → C=NC(=O)COC.CC(C)=O: 56 ± 2
- CC(C)(O)NN → CC(C)=O.NN: 42 ± 1